Calculated barriers (electronic energies, gas phase; relative to separate molecules; machine-learned potential, ±0.6 kcal/mol)

CSN(SO)[NH2:1].OC(F)[CH:2]=[S:3]>>CSN(SO)[NH:1][S:3][CH2:2]C(O)F
broken N1–H4; formed N1–S3, H4–C2
Ea = 40.0 kcal/mol

---

CCC(=C(N)[NH2:3])[CH2:1][OH:2]>>CCC(C(N)=[NH:3])=[CH2:1].[OH2:2]
broken C1–O2, N3–H4; formed O2–H4
Ea = 33.1 kcal/mol

CCC(=C(N)[NH2:2])[CH2:1]O>>CC/C(C(N)=[NH:2])=[CH:1]/O.[H:3][H:4]
broken C1–H3, N2–H4; formed H3–H4
Ea = 58.7 kcal/mol

CC[C:1](CO)=C(N)[NH2:2]>>CC[CH:1](CO)C(N)=[NH:2]
broken N2–H3; formed C1–H3
Ea = 59.0 kcal/mol

C[CH2:1]C(CO)=C(N)[NH2:2]>>C/[CH:1]=C(/CO)C(N)=[NH:2].[H:3][H:4]
broken C1–H3, N2–H4; formed H3–H4
Ea = 64.8 kcal/mol